Computed reactions and their energies (gas phase, electronic energies; products apart; machine-learned potential, ±0.02 eV)

Reactant: NCC/N=C\CC=O
Product: NC/C=N/[C@@H]1C[C@@H]1O
Reaction energy: 0.56 eV

Reactant: NCC/N=C\CC=O
Product: C=N.C=NCCC=O
Reaction energy: 0.98 eV

Reactant: NCC/N=C\CC=O
Product: C=C/N=C\CC=O.N
Reaction energy: 0.56 eV

Reactant: NCC/N=C\CC=O
Product: C=C/N=C\CN.C=O
Reaction energy: 1.27 eV

Reactant: NCC/N=C\CC=O
Product: NC[C@@H]1N=CC[C@@H]1O
Reaction energy: -0.72 eV

Reactant: NCC/N=C\CC=O
Product: NCCN[C]CC=O
Reaction energy: 1.42 eV